[R]C=CC1CC1: computed barriers against R (gas phase, no zero-point energy; closed-shell steps only; lowest routes found; ±1.3 kcal/mol)

R = methoxycarbonyl: COC(=O)/C=C/C1CC1 → C=CC/C=C/C(=O)OC

barrier relative to R = H, reaction energy (kcal/mol)
- methoxycarbonyl  -2.4  -5.1
- isopropyl  -0.7  -5.5
- 2-hydroxyethyl  +0.5  -4.0
- ethynyl  -3.1  -5.3
- silyl  -2.0  -5.2
- propynyl  -3.0  -5.3
- trimethylsilyl  -1.9  -5.2
- H  0.0  -4.3
- methoxymethyl  -0.8  -5.2
- cyclopropyl  +0.1  -4.5
- aminomethyl  +0.5  -5.5
- isopropenyl  -0.1  -5.5
- acetyl  -3.2  -5.1
- benzyl  -0.3  -5.1
(R = H: 62.5 kcal/mol)